Easiest reactions found, calculated (gas phase, no zero-point energy; products apart; closed-shell steps only; ±0.7 kcal/mol)

reaction, barrier, reaction energy (kcal/mol)
C=C(C)[C@@](C)(N)[C@H](C)CC>>CC[C@@H](C)[C@]1(C)NC1(C)C,77.6,6.0
C=C(C)[C@@](C)(N)[C@H](C)CC>>C[C@@H]1CCC(C)(C)[C@@]1(C)N,92.0,-17.6
C=C(C)[C@@](C)(N)[C@H](C)CC>>C=CC.CCC(C)C(C)=N,98.1,15.0